Calculated reactions (electronic energies, gas phase; reactants and products apart; closed-shell steps only)

CC(N)(C(=[CH2:1])[OH:2])[NH:3][SH:4] → CC(N)(C([CH3:1])=[O:2])[NH2+:3][S-:4] (rearrangement): broken O2–H5, S4–H6; formed C1–H6, N3–H5; reaction energy -4.1 ± 0.6 kcal/mol, activation energy 44.3 ± 0.6 kcal/mol

C=C(O)[C:1](C)([NH2:2])[NH:3]S → C=C(O)/[C:1](C)=[N:3]/S.[NH3:2] (loss of ammonia): broken C1–N2, N3–H4; formed N2–H4; reaction energy 3.2 ± 0.6 kcal/mol, activation energy 45.5 ± 0.6 kcal/mol

C=C(O)C(C)([NH2:1])[NH:2]S → C=C(O)C(C)([NH3+:1])[N-:2]S ([1,3] hydrogen shift): broken N2–H3; formed N1–H3; reaction energy 48.8 ± 0.6 kcal/mol, activation energy 53.2 ± 0.6 kcal/mol

CC(N)(NS)C(=[CH2:1])[OH:2] → CC(N)(NS)C([CH3:1])=[O:2] ([1,3] hydrogen shift): broken O2–H3; formed C1–H3; reaction energy -11.2 ± 0.6 kcal/mol, activation energy 60.3 ± 0.6 kcal/mol

C=C(O)[C:1](NS)([CH3:2])[NH2:3] → C=C(O)[C:1](NS)=[CH2:2].[NH3:3] (loss of ammonia): broken C1–N3, C2–H4; formed N3–H4; reaction energy 15.9 ± 0.6 kcal/mol, activation energy 74.0 ± 0.6 kcal/mol

CC(N)(NS)[C:2](=[CH2:1])[OH:3] → CC(N)(NS)[C:2]#[CH:1].[OH2:3] (loss of water): broken C1–H4, C2–O3; formed O3–H4; reaction energy 31.0 ± 0.6 kcal/mol, activation energy 82.0 ± 0.6 kcal/mol

* * *

BC(/C=[CH:2]/C)=[CH2:1] → BC1=C[CH:2](C)[CH2:1]1 (ring closure (ring of 4)): formed C1–C2; reaction energy 9.3 ± 0.4 kcal/mol, activation energy 40.5 ± 0.4 kcal/mol

C=[C:2]([BH2:1])/[CH:3]=C/C → C=[CH:2][BH:1]/[CH:3]=C/C (rearrangement): broken B1–H4, C2–C3; formed B1–C3, C2–H4; reaction energy -10.8 ± 0.4 kcal/mol, activation energy 48.4 ± 0.4 kcal/mol

BC(/C=C/[CH3:2])=[CH2:1] → B/C(=C/C=[CH2:2])[CH3:1] ([1,5] hydrogen shift): broken C2–H3; formed C1–H3; reaction energy -1.4 ± 0.4 kcal/mol, activation energy 71.2 ± 0.4 kcal/mol

C/[CH:3]=C/C([BH2:1])=[CH2:2] → C[CH2:3]/C=C1\[BH:1][CH2:2]1 (rearrangement): broken B1–H4; formed B1–C2, C3–H4; reaction energy 20.9 ± 0.4 kcal/mol, activation energy 74.7 ± 0.4 kcal/mol

BC(/C=C/[CH3:2])=[CH2:1] → B/C(=C\C=[CH2:2])[CH3:1] ([1,5] hydrogen shift): broken C2–H3; formed C1–H3; reaction energy -0.4 ± 0.4 kcal/mol, activation energy 84.0 ± 0.4 kcal/mol

* * *

C1S[CH:1]1[SiH3:2].[NH3:3] → C1S[CH2:1]1.[SiH3:2][NH2:3] (exchange): broken C1–Si2, N3–H4; formed C1–H4, Si2–N3; reaction energy -9.4 ± 0.3 kcal/mol, activation energy 43.7 ± 0.3 kcal/mol

* * *

S[CH:2]1C[S:1]1.[ClH:3] → S[CH:2](C[SH:1])[Cl:3] (two become one): broken S1–C2, Cl3–H4; formed S1–H4, C2–Cl3; reaction energy -16.1 ± 0.3 kcal/mol, activation energy 28.8 ± 0.3 kcal/mol

* * *

C[Si](C)(C)[CH:2]1C[S:1]1.[O-][N+]#[CH:3] → C[Si](C)(C)[CH:2](C[SH:1])[C:3]#[N+][O-] (two become one): broken S1–C2, C3–H4; formed S1–H4, C2–C3; reaction energy -24.6 ± 0.7 kcal/mol, activation energy 57.6 ± 0.7 kcal/mol

* * *

O[B:4](O)[CH:3]1[CH2:1][S:2]1 → O[B:4](O)[S:2][CH:3]=[CH2:1] (rearrangement): broken C1–S2, C3–B4; formed S2–B4; reaction energy -4.4 ± 0.4 kcal/mol, activation energy 50.6 ± 0.5 kcal/mol

OB(O)[CH:3]1[CH2:1][S:2]1 → O[B-](O)=[CH:3][CH:1]=[SH+:2] (rearrangement): broken C1–H4, S2–C3; formed S2–H4; reaction energy 2.0 ± 0.4 kcal/mol, activation energy 55.4 ± 2.0 kcal/mol

OB([CH:2]1C[S:1]1)[OH:3] → OB1[CH:2](C[SH:1])[O:3]1 (rearrangement): broken S1–C2, O3–H4; formed S1–H4, C2–O3; reaction energy 37.6 ± 0.4 kcal/mol, activation energy 68.0 ± 0.4 kcal/mol

O[B:2]([CH:1]1CS1)[OH:3] → C1S[CH2:1]1.O[B:2]=[O:3] (fragmentation): broken C1–B2, O3–H4; formed C1–H4; reaction energy 30.3 ± 0.4 kcal/mol, activation energy 75.8 ± 0.4 kcal/mol

* * *

CC(CO)[N:3]=[S:4].N/[C:2](O)=C(\S)[CH3:1] → C[C@H](CO)[NH:3][S:4][C@:2](N)(O)C(S)=[CH2:1] (addition): broken C1–H5; formed C2–S4, H5–N3; reaction energy -29.9 ± 0.8 kcal/mol, activation energy 8.1 ± 0.8 kcal/mol

* * *

CC#C[C:1]#C[S:2][CH2:3][CH3:4] → CC#C[CH:1]=C=[S:2].[CH2:3]=[CH2:4] (loss of ethylene): broken S2–C3, C4–H5; formed C1–H5; reaction energy 18.7 ± 0.6 kcal/mol, activation energy 44.4 ± 0.6 kcal/mol

CCS[C:2]#CC#C[CH3:1] → CCS[CH:2]=C=C=C=[CH2:1] ([1,5] hydrogen shift): broken C1–H3; formed C2–H3; reaction energy 9.2 ± 0.6 kcal/mol, activation energy 82.0 ± 0.6 kcal/mol

C[C:1]#CC#[C:2]S[CH2:3]C → C[CH:1]=C=C=[C:2]1S[CH:3]1C (rearrangement): broken C3–H4; formed C1–H4, C2–C3; reaction energy 3.0 ± 0.6 kcal/mol, activation energy 84.7 ± 0.6 kcal/mol

* * *

C(C=[CH2:4])=[CH2:3].C1SC1C[CH:1]=[CH2:2] → C1=C[CH2:4][C@H:1](C[C@@H]2CS2)[CH2:2][CH2:3]1 ([4+2] cycloaddition): formed C1–C4, C2–C3; reaction energy -44.3 ± 0.7 kcal/mol, activation energy 23.6 ± 0.7 kcal/mol

C([CH2:1]C1CS1)=[CH2:2].C=C[CH:3]=[CH2:4] → C=C[C@H:3]([CH2:2]/C=[CH:1]/[C@@H]1CS1)[CH3:4] (addition): broken C1–H5; formed C2–C3, H5–C4; reaction energy -23.4 ± 0.7 kcal/mol, activation energy 36.9 ± 0.7 kcal/mol

* * *

CC(=S)C(=[NH:1])[O:2][CH2:3][OH:4] → CC(=S)C([NH2:1])=[O:2].[CH2:3]=[O:4] (loss of formaldehyde): broken O2–C3, O4–H5; formed N1–H5; reaction energy 5.0 ± 0.6 kcal/mol, activation energy 18.2 ± 0.6 kcal/mol

C[C:1](C(=N)OC[OH:3])=[S:2] → C[C:1]1([SH:2])C(=N)OC[O:3]1 (rearrangement): broken O3–H4; formed C1–O3, S2–H4; reaction energy -3.5 ± 0.6 kcal/mol, activation energy 41.7 ± 0.6 kcal/mol

CC(=S)C(=[NH:1])[O:2][CH2:3]O → CC(=S)C([NH:1][CH2:3]O)=[O:2] ([1,3] shift of a group): broken O2–C3; formed N1–C3; reaction energy -14.3 ± 0.6 kcal/mol, activation energy 51.9 ± 0.6 kcal/mol

CC(=[S:1])[C:2](=N)[O:3][CH2:4]O → CC([SH:1])=[C:2]=N.O[CH:4]=[O:3] (loss of formic acid): broken C2–O3, C4–H5; formed S1–H5; reaction energy 16.7 ± 0.6 kcal/mol, activation energy 64.8 ± 0.6 kcal/mol

* * *

C=C[CH:2]1C[S:1]1.[SiH4:3] → C=C[CH2:2]C[S:1][SiH3:3] (two become one): broken S1–C2, Si3–H4; formed S1–Si3, C2–H4; reaction energy -39.7 ± 0.4 kcal/mol, activation energy 46.4 ± 2.0 kcal/mol

C1SC1[CH:1]=[CH2:2].[SiH4:3] → C1S[C@H]1[C@H:1]([CH3:2])[SiH3:3] (addition): broken Si3–H4; formed C1–Si3, C2–H4; reaction energy -30.0 ± 0.4 kcal/mol, activation energy 56.1 ± 0.4 kcal/mol

C=CC1[CH2:1][S:2]1.[SiH4:3] → C=CC([CH3:1])[S:2][SiH3:3] (two become one): broken C1–S2, Si3–H4; formed C1–H4, S2–Si3; reaction energy -40.6 ± 0.4 kcal/mol, activation energy 62.6 ± 2.1 kcal/mol

* * *

C1CC([OH:1])=[N:2]C1.C=[C:3]=[S:4] → C=[C:3]([N:2]1CCCC1=[O:1])[SH:4] (addition): broken O1–H5; formed N2–C3, H5–S4; reaction energy -34.0 ± 0.6 kcal/mol, activation energy 2.8 ± 0.6 kcal/mol

C=[C:2]=S.OC1=[N:1]CCC1 → C=[C:2]([S-])[N+:1]1=C(O)CCC1 (addition): formed N1–C2; reaction energy -11.1 ± 0.6 kcal/mol, activation energy 3.0 ± 0.6 kcal/mol

C1CC([OH:1])=[N:2]C1.C=[C:3]=[S:4] → C=[CH:3][S:4][N:2]1CCCC1=[O:1] (addition): broken O1–H5; formed N2–S4, H5–C3; reaction energy -23.5 ± 0.6 kcal/mol, activation energy 31.1 ± 0.6 kcal/mol

C=[C:3]=[S:4].O[C:1]1=N[CH2:2]CC1 → C=[C:3]([C:1]1(O)CC[CH:2]=N1)[SH:4] (addition): broken C2–H5; formed C1–C3, H5–S4; reaction energy -17.6 ± 0.6 kcal/mol, activation energy 33.7 ± 0.6 kcal/mol

C1CN=C([OH:1])C1.C=[C:2]=[S:3] → C=[C:2]([O:1]C1=NCCC1)[SH:3] (addition): broken O1–H4; formed O1–C2, H4–S3; reaction energy -13.2 ± 0.6 kcal/mol, activation energy 34.0 ± 0.6 kcal/mol

C=[C:3]=[S:4].OC1=[N:1]CC[CH2:2]1 → C=[CH:3][S:4][N:1]1CC[CH:2]=C1O (addition): broken C2–H5; formed N1–S4, H5–C3; reaction energy -0.4 ± 0.6 kcal/mol, activation energy 36.3 ± 0.6 kcal/mol